Lowest calculated barriers found (gas phase, no zero-point energy; products apart)

reactant: CC(C)(C)C=C=N[SiH2]F
product: CC(C)(C)C(C#N)[SiH2]F
barrier: 154 ± 3 kJ/mol
reaction energy: -33 ± 3 kJ/mol

reactant: CC(C)(C)C=C=N[SiH2]F
product: CC(C)(C)CC#[N+][SiH-]F
barrier: 208 ± 3 kJ/mol
reaction energy: 94 ± 3 kJ/mol

reactant: CC(C)(C)C=C=N[SiH2]F
product: CC(C)(C)/C=C/N=[SiH]\F
barrier: 236 ± 3 kJ/mol
reaction energy: 78 ± 3 kJ/mol

reactant: CC(C)(C)C=C=N[SiH2]F
product: CC1(C)CC1/C=N/[SiH2]F
barrier: 270 ± 9 kJ/mol
reaction energy: 13 ± 3 kJ/mol

reactant: CC(C)(C)C=C=N[SiH2]F
product: C#CN[SiH2]F.C=C(C)C
barrier: 279 ± 3 kJ/mol
reaction energy: 159 ± 3 kJ/mol

reactant: CC(C)(C)C=C=N[SiH2]F
product: CC(C)=C/C(C)=N/[SiH2]F
barrier: 355 ± 3 kJ/mol
reaction energy: -29 ± 3 kJ/mol

reactant: CC(C)(C)C=C=N[SiH2]F
product: C=C(C)C.C=C=N[SiH2]F
barrier: 366 ± 3 kJ/mol
reaction energy: 97 ± 3 kJ/mol

reactant: CC(C)(C)C=C=N[SiH2]F
product: CC1(C)C=C(N[SiH2]F)C1
barrier: 368 ± 3 kJ/mol
reaction energy: -2 ± 3 kJ/mol